Calculated reactions (gas phase, no zero-point energy; relative to separate molecules; products apart, ions in contact; closed-shell steps only; from a machine-learned potential, ±0.8 kcal/mol)

O=C[CH:3](c1ccc(F)cc1)/[CH:2]=[CH:1]\C(F)F>>O=C[C@:3]1(c2ccc(F)cc2)[C@@H:1](C(F)F)[CH2:2]1
broken C3-H4; formed C1-C3, C2-H4
Ea = 64.7 kcal/mol   ΔE = -1.8 kcal/mol

CP(C)COC[O:1][CH2:2][CH2:3]C#N>>CP(C)COC[OH:1].N#C[CH:3]=[CH2:2]
broken O1-C2, C3-H4; formed O1-H4
Ea = 71.3 kcal/mol   ΔE = +16.0 kcal/mol

CP(C)COC[O:1][CH2:2][CH2:3]C#N>>CP(C)COC[O:1][CH:3](C#N)[CH3:2]
broken O1-C2, C3-H4; formed O1-C3, C2-H4
Ea = 111.2 kcal/mol   ΔE = +3.3 kcal/mol

CP(C)COCO[CH2:1]C[C:2]#[N:3]>>CP(C)COCO[CH:1]1C[C:2]1=[NH:3]
broken C1-H4; formed C1-C2, N3-H4
Ea = 124.5 kcal/mol   ΔE = +43.8 kcal/mol

NC#CC(N)=[CH2:2].NC(O)(N=O)[SH:1]>>NC(=C=C=[NH2+])[CH3:2].NC(O)(N=O)[S-:1]
broken S1-H3; formed H3-C2
Ea = 8.3 kcal/mol   ΔE = -2.0 kcal/mol

NC#CC(=[CH2:6])[NH2:7].N[C:1]([OH:2])([SH:3])[N:4]=[O:5]>>NC#CC([CH3:6])=[NH:7].N[C:1](=[O:2])[N:4]([SH:3])[OH:5]
broken C1-S3, O2-H8, N7-H9; formed S3-N4, O5-H9, H8-C6
Ea = 16.5 kcal/mol   ΔE = -26.4 kcal/mol

C=C(N)[C:3]#C[NH2:4].NC(O)(S)[N:1]=[O:2]>>C=C(N)[C:3](=C=[NH:4])[N:1](C(N)(O)S)[OH:2]
broken N4-H5; formed N1-C3, O2-H5
Ea = 29.7 kcal/mol   ΔE = -31.7 kcal/mol

C[C:4]#C[CH2:3][O:2][CH2:1]OCc1ccncc1>>C[CH:4]=C=[CH2:3].c1cc(CO[CH:1]=[O:2])ccn1
broken C1-H5, O2-C3; formed C4-H5
Ea = 48.8 kcal/mol   ΔE = -9.2 kcal/mol

COC[O:1]C[SiH3].[O-][N+]#[CH:2]>>COC[O+:1](C[SiH3])/[CH:2]=N\[O-]
formed O1-C2
Ea = 31.8 kcal/mol   ΔE = +31.1 kcal/mol

COCOC[SiH3].[N+](#[CH:1])[O-:2]>>COCOC[SiH3].[N+](#[C-:1])[OH:2]
broken C1-H3; formed O2-H3
Ea = 40.7 kcal/mol   ΔE = +14.7 kcal/mol

C#[N+:2][O-:3].COCOC[SiH3:1]>>C#[N:2].COCOC[SiH2:1][OH:3]
broken Si1-H4, N2-O3; formed Si1-O3, H4-O3
Ea = 45.4 kcal/mol   ΔE = -90.7 kcal/mol

COCO[CH2:1][SiH3].[N+](#[CH:2])[O-:3]>>COCO[CH:1]([SiH3])/[CH:2]=N\[OH:3]
broken C1-H4; formed C1-C2, H4-O3
Ea = 47.8 kcal/mol   ΔE = -32.7 kcal/mol

CO[CH2:1]OC[SiH3].[N+](#[CH:2])[O-:3]>>CO[CH:1](OC[SiH3])/[CH:2]=N\[OH:3]
broken C1-H4; formed C1-C2, H4-O3
Ea = 52.4 kcal/mol   ΔE = -32.1 kcal/mol

C#[N+:2][O-:3].CO[CH2:1]OC[SiH3]>>[CH][N:2]([CH:1](OC)OC[SiH3])[OH:3]
broken C1-H4; formed C1-N2, H4-O3
Ea = 85.7 kcal/mol   ΔE = +6.6 kcal/mol

C[C@@H](O)[C@@]1(C)C[C@]1(O)[C@H:1]([CH3:2])[F:3]>>C[C@@H](O)[C@@]1(C)C[C@]1(O)[CH:1]=[CH2:2].[FH:3]
broken C1-F3, C2-H4; formed F3-H4
Ea = 64.0 kcal/mol   ΔE = +17.5 kcal/mol

C[C@H](F)[C@@]1(O)C[C@]1(C)[C@@H:2]([CH3:1])[OH:3]>>C[C@H](F)[C@@]1(O)C[C@]1(C)[CH:2]=[O:3].[CH4:1]
broken C1-C2, O3-H4; formed C1-H4
Ea = 86.8 kcal/mol   ΔE = +11.7 kcal/mol

C[C@@H](O)[C@@]1(C)C[C@:1]1([OH:2])[C@H:3](C)F>>C[C@@H](O)[C@@]1(C)C/[C:1]1=[C:3](\C)F.[OH2:2]
broken C1-O2, C3-H4; formed O2-H4
Ea = 87.2 kcal/mol   ΔE = +22.8 kcal/mol

C[C@H](F)[C@]1(O)[C@:1]([C@@H](C)O)([CH3:2])[CH2:3]1>>C[C@H](F)[C@](O)([C:1]([C@@H](C)O)=[CH2:2])[CH3:3]
broken C1-C3, C2-H4; formed C3-H4
Ea = 95.0 kcal/mol   ΔE = -3.3 kcal/mol